Isomers by computed energy, kJ/mol (gas phase, electronic energies; best shapes found; from a machine-learned potential, ±2 kJ/mol)

CC1=N[C@@H](C)C[C@@H]1O < C=CC(C)(O)/N=C/C < C=CNC(C)(O)C=C
0, 74, 91

---

N[C@@H]1COC2=C1S[C@H]2F < COC(=C=C=N)C(F)S < COC(F)(C#CN)C=S < CO[C@@]1(C#CN)S[C@H]1F < CO/C(C#CN)=C(\F)S
0, 41, 61, 69, 70

---

CC1CC(O)=CC(=O)C1=O < CC1CC(=O)CC(=O)C1=O < CC(C)C(=O)C(=O)C=C=O < C[C@@H]1CC(=O)[C@H]2C(=O)[C@]21O < CC1CC(O)=C=C(O)C1=O
0, 2, 32, 128, 162

---

C=C1OCC(CBr)C1=O < C=CCOC(=C)C(=O)Br < C=C1OC[C@@H]2CO[C@]12Br
0, 76, 102

---

C/C(N)=C(/S)C(=N)N < C=C(N)C(S)=C(N)N < NC1=C(S)C(N)(N)C1
0, 29, 80

---

O=C=CCC/C=C\F < F[C@@H]1OC2=CCC[C@@H]21 < C/C=C\C1=CC(F)O1 < O[C@@H](F)[C@@H]1C#CCC1
0, 42, 52, 240